[1,3] shift of a group, calculated (electronic energies, gas phase; closed-shell steps only; from a machine-learned potential)

reaction energy, barrier in kJ/mol
- CC(O)(Br)/C=C/N → C/C(O)=C\C(N)Br: 2 ± 2, 57 ± 2
- C=C1SN1C(=O)NC → CNC(=O)/N=C1\CS1: -98 ± 2, 90 ± 9
- N/C=C1\CCSN1 → N=C1CCSC1N: -70 ± 2, 167 ± 9
- C=C=C1CSC(=O)O1 → O=C1OCC#CCS1: 142 ± 2, 291 ± 2
- CO/C(C)=C(\C=N)OC → COC(C)(C)C(=O)C=N: -77 ± 3, 319 ± 3
- COC(=O)C(C)C#N → CC=C=NC(=O)OC: 114 ± 2, 359 ± 3